Partners for COC(=O)CSC: lowest calculated barriers found (gas phase, electronic energies; reactants and products apart; closed-shell steps only)

| partner | products | barrier (kcal/mol) | reaction energy (kcal/mol) |
|---|---|---|---|
| formic acid | COC(O)(CSC)OC=O | 17.9 ± 0.7 | 5.5 ± 0.7 |
| hydrogen bromide | CO.CSCC(=O)Br | 23.3 ± 0.6 | 12.3 ± 0.6 |
| cyclopentadiene | COC(O)(CSC)C1C=CC=C1 | 36.2 ± 0.8 | 1.6 ± 0.8 |
| methanol | COC(O)(CSC)OC | 38.9 ± 0.6 | -1.0 ± 0.6 |
| ethanol | CCOC(O)(CSC)OC | 41.6 ± 0.7 | 1.4 ± 0.7 |
| furan | CO[C@@]1(CSC)O[C@@H]2C=C[C@H]1O2 | 42.1 ± 0.8 | 21.3 ± 0.8 |
| ammonia | CO.CSCC(N)=O | 46.1 ± 0.6 | 2.0 ± 0.6 |
| 1,3-butadiene | C=CCCO/C(=C/SC)OC | 52.9 ± 0.8 | 15.1 ± 0.8 |
| phosphine | COC(O)(P)CSC | 56.8 ± 0.6 | 5.3 ± 0.6 |
| 1-methoxybutadiene | COC/C=C\CCOC(=O)CSC | 62.4 ± 2.2 | -18.3 ± 0.9 |
| N,N-dimethylvinylamine | CCC(SCC(=O)OC)N(C)C | 78.2 ± 2.2 | -19.5 ± 0.8 |